Isomers by computed energy, kcal/mol (gas phase, no zero-point energy; best shapes found; machine-learned potential, ±0.8 kcal/mol)

isomer,energy
O=C1CCCC1C(=O)CC(F)F,0
C=CC/C(O)=C/C(=O)CC(F)F,15
C=CCC(=O)/C=C(\O)CC(F)F,15
O[C@@]12C=C(CC(F)F)OC[C@@H]1C2,36

isomer,energy
CCN=C=CC(=N)C(C)=N,0
CC/N=C1/C2/C(=C(/C)N)N12,49
CCN=C=C1N/C1=C(\C)N,50
CC/N=C\C1=C(C(C)=N)N1,52

isomer,energy
C/C=C(\C)C(C)=S,0
CC=C=C(C)SC,19
C=[S+][C-](C)/C=C\C,39

isomer,energy
C#CC/C(O)=C/C(=O)CC#N,0
C#CCC(=O)/C=C(\O)CC#N,0
N#CCC1=CC2(O)CC2=CO1,32

isomer,energy
NOC1=CNC=CC1,0
NO[C@@]12CN=C[C@@H]1C2,11
NO[C@@]12C=NC[C@@H]1C2,11
NOC1=C[NH2+]C=C[CH-]1,45

isomer,energy
CC1OC(CC(F)(F)F)=CC1=O,0
C=CC(=O)CC(=O)CC(F)(F)F,11
CC1O/C(=C/C(F)(F)F)C=C1O,14
C=C/C(O)=C\C(=O)CC(F)(F)F,16
C=CC(=O)/C=C(/O)CC(F)(F)F,17
OC1=CCOC(CC(F)(F)F)=C1,18
O=C(CC(F)(F)F)C1CC=C1O,28
C=C=C(O)/C=C(\O)CC(F)(F)F,39